Computed reactions, easiest found (gas phase, electronic energies; products apart; from a machine-learned potential, ±3 kJ/mol)

# C/C(Br)=C(\N=O)C(Cl)Br

| product | barrier (kJ/mol) | reaction energy (kJ/mol) |
|---|---|---|
| C=C(Br)/C(=N\O)C(Cl)Br | 98 | -39 |
| Cl[C@H](Br)C1=NOC[C@H]1Br | 272 | -97 |


# C[C@@]1(N=C=S)OCN[C@]1(C)O

| product | barrier (kJ/mol) | reaction energy (kJ/mol) |
|---|---|---|
| CC(=O)C(C)(N=C=S)OCN | 174 | +26 |
| CC1=NCOC1(C)N=C=S.O | 244 | +29 |